Easiest reactions found, calculated (electronic energies, gas phase; reactants and products apart; closed-shell steps only)

product, barrier, reaction energy (eV)

Reactions of COP(=O)(/C=C/CC(N)=O)OC
C=CCP(=O)(OC)OC.N=C=O	2.55 ± 0.04	0.73 ± 0.04  (loss of isocyanic acid)
COP(O)(=C/C=C/C(N)=O)OC	2.78 ± 0.04	1.27 ± 0.04  ([1,5] hydrogen shift)
C=O.CO/[P+]([O-])=C\CCC(N)=O	2.89 ± 0.04	2.65 ± 0.04  (loss of formaldehyde)
COP1(O)(/C=C/CC(N)=O)CO1	2.89 ± 0.04	2.22 ± 0.04
COP(O)(=C=CCC(N)=O)OC	2.95 ± 0.04	2.10 ± 0.04  ([1,3] hydrogen shift)
C=CC=P(OC)(OC)OC(N)=O	3.51 ± 0.04	1.68 ± 0.04  ([1,5] shift of a group)
COP1(O)=CC(CC(N)=O)CO1	3.62 ± 0.04	1.07 ± 0.04
COP(=O)(OC)[C@H]1C=C[C@@H](N)O1	3.81 ± 0.04	0.85 ± 0.04

---

Reactions of C/C(=N/C#N)C(=O)Cl
CC(=C=O)N=C=NCl	2.92 ± 0.09	2.05 ± 0.02  ([1,5] shift of a group)
C=C(NC#N)C(=O)Cl	3.01 ± 0.02	-0.06 ± 0.02  ([1,3] hydrogen shift)

---

Reactions of N#CC(=S)C(=O)CN
N#CC1SNCC1=O	1.95 ± 0.02	-0.10 ± 0.02
N=C=C1SNCC1=O	2.58 ± 0.02	0.43 ± 0.02
N=C1NCC(=O)C1=S	2.71 ± 0.02	-0.48 ± 0.02
N#CC(=S)/C(O)=C\N	2.94 ± 0.09	-0.47 ± 0.03  ([1,3] hydrogen shift)

---

Reactions of CC(=O)Br.Nc1ccccc1
Br.CC(=O)Nc1ccccc1	0.40 ± 0.04	-0.38 ± 0.03
C[C@](O)(Br)[C@@H]1C=CC=CC1=N	1.26 ± 0.04	0.74 ± 0.03  (addition)
NC1=CCC=CC1CC(=O)Br	2.99 ± 0.04	0.47 ± 0.03  (addition)
C.O=C(Br)Nc1ccccc1	3.29 ± 0.03	-0.40 ± 0.03